Addition, calculated (electronic energies, gas phase; relative to separate molecules; from a machine-learned potential, ±4 kJ/mol)

barrier in kJ/mol
CCNC(N)=S.Cn1oc(N)nc1=S | CCNC(=N)SC1(N)NC(=S)N(C)O1 | 69
C1=CSCCC1.CCCC1=CN1 | CCC[C@]1([C@H]2CCCSC2)C=N1 | 85
C=C(S)C(C)F.CNC#CCF | CN/C=C(\CF)CC(=S)C(C)F | 99
CN/C(O)=N/O.OC#COC=S | C/N=C(/O)N(O)C(S)OC#CO | 120
C=C(O)CCP.CSC(=O)C=O | CSC(O)(C=O)C/C(O)=C\CP | 138
COC(F)=S.NC1=CC1(O)O | CO[C@](F)(S)O[C@@]1(O)C=C1N | 148
O=C(Cl)C1=NS1.OC/N=C\Br | OC(Cl)(OC/N=C\Br)C1=NS1 | 149
C=C(O)CCP.CSC(=O)C=O | CSC(=O)COC/C(O)=C/CP | 172